Isomers, calculated energies in kcal/mol (gas phase, electronic energies; best shapes found; ±0.8 kcal/mol)

isomer,energy
S=C1C=NC(Br)C1,0.0
CC1(Br)N=CC1=S,23.0
C/C(Br)=N\C=C=S,23.1
C=C(Br)/N=C\C=S,25.5

isomer,energy
C[C@H]1CS[C@@](C)(F)C(=O)[C@@H]1C,0.0
C[C@H]1CSC[C@@H](F)C(=O)[C@@H]1C,8.6
CC1=C(O)[C@](C)(F)SC[C@@H]1C,11.5
C/C=C(\C)CSC(C)(F)C=O,26.7

isomer,energy
CCN1C/C(=N\C)C=CC1C,0.0
C/C=C\C=C(/C/N=C/C)NC,8.2
C/C=C\C/C(C/N=C/C)=N/C,11.1
C=N[C@]1(C/N=C/C)C[C@@H]1CC,19.4
C=NC1(C/C=C\C)CN1CC,28.7
C/C=C\C/C([CH-]/[NH+]=C/C)=N/C,32.5

isomer,energy
CC1CCC[Si](N)(N)C1,0.0
C=C(C)CCC[SiH](N)N,26.9
C[C@H]1C[C@H]1CC[SiH](N)N,34.8